Lowest calculated barriers found (electronic energies, gas phase; reactants and products apart; closed-shell steps only; ±3 kJ/mol)

Reactions of C[C@]1(O)C[C@@H](F)ON1
→ CC(=O)CC(F)ON: ΔE +19 kJ/mol   activation energy 176 kJ/mol
→ CC1=NOC(F)C1.O: ΔE +5 kJ/mol   activation energy 230 kJ/mol
→ CC1(O)C=CON1.F: ΔE +76 kJ/mol   activation energy 235 kJ/mol
→ C=C1CC(F)ON1.O: ΔE +77 kJ/mol   activation energy 273 kJ/mol
→ C=C(O)CC(F)ON: ΔE +69 kJ/mol   activation energy 308 kJ/mol
→ C[C@@H]1NO[C@H](F)[C@@H]1O: ΔE +28 kJ/mol   activation energy 448 kJ/mol

* * *

Reactions of CO[C@H]1P[C@H]2C[C@@H]12
→ C1=P[C@H]2C[C@@H]12.CO: ΔE +90 kJ/mol   activation energy 240 kJ/mol
→ CO[C@H]1P=C[C@H]1C: ΔE -32 kJ/mol   activation energy 275 kJ/mol

* * *

Reactions of C#C[Si@H](C)[C@@H]1CCNCC1=C
→ C#C[Si@H](C)[C@H](CC=N)C(=C)C: ΔE +28 kJ/mol   activation energy 245 kJ/mol
→ C#C[Si@H](C)[C@@H]1CCN2C[C@]12C: ΔE +28 kJ/mol   activation energy 324 kJ/mol
→ C=C1[C@@H]2NCC[C@H]1[Si@@H](C)C2=C: ΔE -73 kJ/mol   activation energy 332 kJ/mol
→ C=C1CC2=C(CCNC2)[SiH]1C: ΔE -108 kJ/mol   activation energy 380 kJ/mol
→ C#C[Si@H](C)[C@H](C)C(=C)CN=C: ΔE +63 kJ/mol   activation energy 466 kJ/mol

* * *

Reactions of CB1C=C1CF.COCC1=NNS1
→ COCC1(B(C)/C=C/CF)N=NS1: ΔE -144 kJ/mol   activation energy 151 kJ/mol
→ COB(C)/C=C(/CF)CC1=NNS1: ΔE -304 kJ/mol   activation energy 226 kJ/mol

* * *

Reactions of C=C(O)[C@]1(N)C[C@@](C)(O)[C@@H]1O
→ C/C(O)=C(/N)CC(C)(O)C=O: ΔE -71 kJ/mol   activation energy 111 kJ/mol
→ C=C(O)[C@H](N)C[C@@](C)(O)C=O: ΔE -51 kJ/mol   activation energy 319 kJ/mol
→ C=C(O)[C@@](C)(N)[C@@H](O)C(C)=O: ΔE -77 kJ/mol   activation energy 326 kJ/mol
→ C[C@@]1(O)C[C@@]2(N)[C@H](O)CO[C@H]21: ΔE -23 kJ/mol   activation energy 366 kJ/mol

* * *

Reactions of NC1=CC(=S)C1.S=C1CC1CBr
→ N=C1CC(=S)[C@H]1S[C@@H]1C[C@H]1CBr: ΔE -97 kJ/mol   activation energy 128 kJ/mol

* * *

Reactions of C=C(F)OC(=O)CC
→ CCC(=O)CC(=O)F: ΔE -70 kJ/mol   activation energy 177 kJ/mol
→ C#CF.CCC(=O)O: ΔE +190 kJ/mol   activation energy 278 kJ/mol
→ C=C(F)O/C(O)=C\C: ΔE +102 kJ/mol   activation energy 322 kJ/mol

* * *

Reactions of C=C1[C@H]2CC[C@]1(N=O)[C@@H](O)N2
→ C=C1/C(=N\O)CCC1NC=O: ΔE -148 kJ/mol   activation energy 82 kJ/mol
→ C=C1[C@H](N)CC[C@@]1(C=O)N=O: ΔE -11 kJ/mol   activation energy 157 kJ/mol
→ C#C[C@H]1CC/C(=N\O)[C@@H](O)N1: ΔE +12 kJ/mol   activation energy 209 kJ/mol
→ C=C1C=CC[C@]1(N=O)[C@H](N)O: ΔE -20 kJ/mol   activation energy 293 kJ/mol